Computed reactions, easiest found (electronic energies, gas phase; reactants and products apart; closed-shell steps only; ±0.8 kcal/mol)

# C=C(C)NNBr.N/C(=C/O)CO
→ CC(C)(NNBr)O/C=C(/N)CO: barrier 36.8 kcal/mol   energy change -14.2 kcal/mol  (addition)

* * *

# CC1C=C1CS.O/N=C\S
→ C[C@H]1C[C@@]1(CS)/[N+]([O-])=C/S: barrier 15.6 kcal/mol   energy change -39.6 kcal/mol  (addition)
→ C[C@H]1[C@H](CS)[C@H]1N(O)C=S: barrier 22.5 kcal/mol   energy change -49.5 kcal/mol  (addition)
→ C[C@H]1[C@@H](CS)[C@@H]1[C@H](S)N=O: barrier 29.3 kcal/mol   energy change -31.0 kcal/mol  (addition)
→ C[C@H]1C[C@@]1(CS)O/N=C\S: barrier 41.4 kcal/mol   energy change -42.8 kcal/mol  (addition)

* * *

# NC(=O)ONO.S=c1occn1Cl
→ NC(=O)ONOC1(S)OC=CN1Cl: barrier 36.7 kcal/mol   energy change +5.7 kcal/mol  (addition)
→ O=C(NC1(S)OC=CN1Cl)ONO: barrier 46.7 kcal/mol   energy change +7.3 kcal/mol  (addition)
→ N=C(ONO)OC1COC(=S)N1Cl: barrier 47.0 kcal/mol   energy change +8.0 kcal/mol  (addition)
→ N=C(ONO)OC1(S)OC=CN1Cl: barrier 48.7 kcal/mol   energy change +31.0 kcal/mol  (addition)
→ NC(=O)ON(O)C1COC(=S)N1Cl: barrier 50.5 kcal/mol   energy change -21.1 kcal/mol  (addition)
→ NC(=O)ONOC1CN(Cl)C(=S)O1: barrier 51.2 kcal/mol   energy change -17.3 kcal/mol  (addition)
→ N=C(ONO)OC1CN(Cl)C(=S)O1: barrier 51.9 kcal/mol   energy change +6.3 kcal/mol  (addition)

* * *

# C=CC1=C(O[SiH3])CCC(=O)C1
→ C/C=C1/CC(=O)CCC12O[SiH2]2: barrier 49.4 kcal/mol   energy change +16.4 kcal/mol
→ O=C1CCC2O[SiH2]CC=C2C1: barrier 57.8 kcal/mol   energy change -22.7 kcal/mol
→ C=CC1=C=CCC(=O)C1.O[SiH3]: barrier 84.4 kcal/mol   energy change +55.0 kcal/mol
→ C=C=C1C[C@]2(O)CC[C@]12O[SiH3]: barrier 91.0 kcal/mol   energy change +56.5 kcal/mol

* * *

# C[C@H]1C[C@@H](Cl)BCN1C
→ C[C@H]1C[C@@H](BCl)CN1C: barrier 20.6 kcal/mol   energy change -28.0 kcal/mol
→ CC1=[N+](C)C[BH2-]C(Cl)C1: barrier 32.0 kcal/mol   energy change +10.1 kcal/mol  (hydrogen shift)
→ BCN(C)C(C)/C=C/Cl: barrier 32.2 kcal/mol   energy change +25.5 kcal/mol
→ C=CCC(Cl)BCNC: barrier 72.2 kcal/mol   energy change +17.9 kcal/mol

* * *

# C/N=C(/C)CC(C)C
→ C=C(CC(C)C)NC: barrier 64.8 kcal/mol   energy change +1.8 kcal/mol  ([1,3] hydrogen shift)

* * *

# FC1CSSC1.NC#CON
→ N[C][C@H](ON)[C@@H]1SSC[C@H]1F: barrier 42.1 kcal/mol   energy change -23.3 kcal/mol  (addition)
→ N[C][C@]1(ON)C[C@H](F)CSS1: barrier 52.0 kcal/mol   energy change -26.4 kcal/mol

* * *

# CCC(=O)C(C)/C(CC)=N\C
→ C=N[C@]1(CC)[C@@H](C)[C@@]1(O)CC: barrier 48.6 kcal/mol   energy change +21.9 kcal/mol
→ C=N/C(=C/C)CC.CCC=O: barrier 63.9 kcal/mol   energy change +29.1 kcal/mol
→ C=N/C(=C\C)CC.CCC=O: barrier 70.6 kcal/mol   energy change +29.0 kcal/mol
→ C.C=N/C(=C/C(=O)CC)CC: barrier 79.5 kcal/mol   energy change +17.5 kcal/mol  (loss of methane)
→ CC=C=O.CCC(CC)=NC: barrier 88.7 kcal/mol   energy change +29.3 kcal/mol